Calculated relative energies of isomers, kcal/mol (gas phase, no zero-point energy; best shapes found)

| isomer | energy |
|---|---|
| CC1=C(Br)CCC1(C)N | 0.0 |
| C=C(N)/C(C)=C(\Br)CC | 17.4 ± 0.6 |
| C/C(N)=C(/C)C1(Br)CC1 | 22.6 ± 0.6 |
| CC(=C1CC1)C(C)(N)Br | 30.6 ± 0.6 |

| isomer | energy |
|---|---|
| CC/C=C/C1(O)CCN(C)S1 | 0.0 |
| CC/C=C/C(=O)CCN(C)S | 2.9 ± 0.8 |
| C/C=C/C=C(/O)CCN(C)S | 12.2 ± 0.8 |
| CCC=C=C(O)CCN(C)S | 30.0 ± 0.8 |

| isomer | energy |
|---|---|
| C#C/C(N)=N/C=S | 0.0 |
| C#CC(=N)/N=C/S | 9.5 ± 0.5 |
| C#CC1=NC(S)N1 | 24.4 ± 0.5 |
| C#CC1=[NH+]C([S-])N1 | 39.1 ± 0.5 |

| isomer | energy |
|---|---|
| CC1=CC(=S)SC1 | 0.0 |
| C=C1CSC(=S)C1 | 10.3 ± 0.5 |
| CC1(C=C=S)CS1 | 34.0 ± 0.5 |
| C=C(C=C=S)CS | 35.9 ± 0.5 |
| S=C1C=C(CS)C1 | 37.2 ± 0.5 |
| C=C(C#CS)CS | 50.5 ± 0.5 |
| C=C1C[C]SSC1 | 52.4 ± 0.5 |

| isomer | energy |
|---|---|
| CC/C(=C/N)[C@H](C)[C@H](C)F | 0.0 |
| C[C@H](F)[C@@H](C)C1(CN)CC1 | 9.3 ± 0.7 |
| CC[C@]1([C@H](C)[C@H](C)F)CN1 | 12.7 ± 0.7 |

| isomer | energy |
|---|---|
| C=C(C)OC(=C=C=O)NC | 0.0 |
| C=C1CC(C(=O)NC)[C]O1 | 10.5 ± 0.7 |
| C=C(C)OC#CC(=O)NC | 10.6 ± 0.7 |
| CNC(=O)C1=[C-][O+]=C(C)C1 | 18.4 ± 0.7 |

| isomer | energy |
|---|---|
| C=C(O)NC(=O)Cl | 0.0 |
| C=C(O)/N=C(/O)Cl | 14.4 ± 0.5 |
| OC1=NC(O)(Cl)C1 | 14.6 ± 0.5 |
| C=C=NC(O)(O)Cl | 27.3 ± 0.5 |

| isomer | energy |
|---|---|
| C=CC/N=C(\C)NC | 0.0 |
| C=CCN/C(C)=N/C | 0.6 ± 0.6 |
| C/N=C(/C)N1CC1C | 11.8 ± 0.6 |

| isomer | energy |
|---|---|
| O=C1CC=CC=C1O | 0.0 |
| CC1C=CC(=O)C1=O | 6.8 ± 0.3 |
| O=C1CC=CCC1=O | 9.8 ± 0.3 |
| O=C1C=C[C@H]2C[C@@]12O | 22.2 ± 0.3 |
| C=C(O)/C=C\C=C=O | 29.7 ± 0.3 |

| isomer | energy |
|---|---|
| N#CC(=O)/C(CC=O)=N/N=S | 0.0 |
| N#CC(=O)[C@]12C[C@H](O1)SN=N2 | 2.9 ± 0.8 |
| N#C/C([O-])=C1\N=N[S+]2CC2O1 | 23.9 ± 0.8 |